[R]C=CO with hydrogen chloride (addition): calculated barriers against R (electronic energies, gas phase; relative to separate molecules; lowest routes found; machine-learned potential, ±0.5 kcal/mol)

R = aminomethyl: Cl.NC/C=C/O → NCCC(O)Cl

barrier, kcal/mol
Cl.O/C=C/CCO → OCCCC(O)Cl: 19
Cl.O/C=C/C1CC1 → OC(Cl)CC1CC1: 24
CC/C=C/O.Cl → CCCC(O)Cl: 25
CC(C)(C)/C=C/O.Cl → CC(C)(C)CC(O)Cl: 25
C=CO.Cl → CC(O)Cl: 25
C=CC/C=C/O.Cl → C=CCCC(O)Cl: 25
Cl.O/C=C/Cc1ccccc1 → OC(Cl)CCc1ccccc1: 25
Cl.NC/C=C/O → NCCC(O)Cl: 26
CS/C=C/O.Cl → CSCC(O)Cl: 26
CC(=O)C/C=C/O.Cl → CC(=O)CCC(O)Cl: 26
Cl.O/C=C/c1ccccc1 → OC(Cl)Cc1ccccc1: 27
Cl.O/C=C/S → OC(Cl)CS: 27
C#C/C=C/O.Cl → C#CCC(O)Cl: 31
CS(=O)(=O)/C=C/O.Cl → CS(=O)(=O)CC(O)Cl: 33